Calculated relative energies of isomers, kcal/mol (gas phase, no zero-point energy; best shapes found; machine-learned potential, ±0.8 kcal/mol)

O=C(C[N+](=O)[O-])Oc1ccccc1  0.0
O=NOCC(=O)Oc1ccccc1  0.5
O=C(/C=[N+](\[O-])O)Oc1ccccc1  11.2
O=C(/C=[N+](/[O-])O)Oc1ccccc1  11.6
C=[N+]([O-])OC(=O)Oc1ccccc1  15.5
O=C1C=[N+]([O-])OC2(C=CC=CC2)O1  29.0

CC(=O)C#CC(C)(F)C(C)C  0.0
CC(C)C(C)(F)/C=C1/CC1=O  18.8
CC(O)=C=C1CC1(F)C(C)C  30.1

C=CC[SiH]1CNC=N[SiH2]1  0.0
C1=NC[SiH]2CCCN1[SiH2]2  0.3
[C-]#[N+]C[SiH]1CCCN[SiH2]1  6.8
CCC[SiH]1C=NC=N[SiH2]1  8.1
[SiH3][SiH]1/C=N\C=N\CCC1  25.3
C=NC[SiH]1CCCN=[SiH]1  29.4

CC#CC1CC=C(CO)SC1  0.0
C=C[C@@H]1CO[C@H](CC#CC)S1  10.6
C=CC(CO)S/C=C/C#CC  20.8
CC#CC(C=S)C/C=C/CO  23.3